Isomers by computed energy, kcal/mol (gas phase, no zero-point energy; best shapes found; ±0.7 kcal/mol)

C[C@@H]1[SiH2][C@@H](N)NC1=O < C[C@@H]1[SiH2][C@@H](N)N=C1O < CC1=C(O)NC(N)[SiH2]1 < C/C([SiH2]C=N)=C(/N)O < CC1=C([O-])[NH2+]C(N)[SiH2]1 < CC1=C([OH2+])[N-]C(N)[SiH2]1
0.0, 11.3, 18.0, 26.1, 30.6, 88.8

CC1=NC(C=N)=C(N)C1N < C=C1C(N)/C(=C\N)N1C=N < C/C(=C\N)N(C#CN)C=N < C/C(=C\N)N([C]C=N)C=N
0.0, 27.7, 46.6, 60.8

CC1(C)C(=O)NCC1[SiH2]O < CC1(C)C(=O)NCC1(O)[SiH3] < CC(C)C(=O)NCC(=O)[SiH3] < CC1(C)C(O)=NCC1(O)[SiH3] < CC(C)C(O)([SiH3])CN=C=O < CC(C)(C=O)C1(O)CN[SiH2]1 < CC1(C)C(=O)OC1([SiH3])CN < CC(C)=C(O)NCC(=O)[SiH3]
0.0, 44.2, 51.4, 56.0, 57.4, 59.1, 62.2, 77.0

C/C=C1\CCCC(C)C1=N < C=CC/C(=C\C)C(=N)CC < C=CCC(=C\C)/C(N)=C/C
0.0, 21.2, 24.1